Computed reactions and their energies (gas phase, electronic energies; products apart; machine-learned potential)

**C=CCCC(=S)c1ccc(OC)cc1**
→ COC1=C[C@@H]2C[C@@H]3CCC(=C2C=C1)S3: ΔE +90 ± 4 kJ/mol

**CSCC(=S)Oc1ccccc1**
→ C=C(S)Oc1ccccc1.C=S: ΔE +167 ± 4 kJ/mol
→ CSCC(=S)C1C=CC=CC1=O: ΔE +75 ± 4 kJ/mol  ([1,3] shift of a group)
→ CSC=C=S.O=C1C=CC=CC1: ΔE +200 ± 4 kJ/mol

**COC(=O)CC=S**
→ COC(=O)/C=C/S: ΔE -13 ± 2 kJ/mol  ([1,3] hydrogen shift)
→ COC1(O)C=CS1: ΔE +116 ± 2 kJ/mol
→ CO/C(O)=C\C=S: ΔE +68 ± 2 kJ/mol  ([1,3] hydrogen shift)
→ O=C1CC(S)CO1: ΔE -68 ± 2 kJ/mol
→ CO.O=C=CC=S: ΔE +136 ± 2 kJ/mol  (loss of methanol)
→ COC1C=CSO1: ΔE +114 ± 2 kJ/mol
→ C=O.O[C]CC=S: ΔE +376 ± 2 kJ/mol  (loss of formaldehyde)

**CC(=O)CC=S**
→ C=CSC(C)=O: ΔE -23 ± 2 kJ/mol  ([1,3] shift of a group)
→ C=C=O.C=CS: ΔE +121 ± 2 kJ/mol  (loss of ketene)
→ CC(=O)/C=C/S: ΔE -13 ± 2 kJ/mol  ([1,3] hydrogen shift)
→ CC1(O)C=CS1: ΔE +49 ± 2 kJ/mol
→ C/C(O)=C\C=S: ΔE +5 ± 2 kJ/mol  ([1,3] hydrogen shift)
→ C=C1CC(S)O1: ΔE +85 ± 2 kJ/mol
→ CC1=CC(S)O1: ΔE +99 ± 2 kJ/mol
→ C=C(O)CC=S: ΔE +45 ± 2 kJ/mol  ([1,3] hydrogen shift)